Loss of carbon monoxide, calculated (gas phase, no zero-point energy; products apart; closed-shell steps only)

reaction energy, barrier in kJ/mol
CSCSC(=O)Cl → CSCSCl.[C-]#[O+]: 64 ± 2, 260 ± 2
CCCC(=O)C[Si](C)(C)C → CCCC[Si](C)(C)C.[C-]#[O+]: 45 ± 3, 433 ± 9
O=C(Cl)C1CCC1 → ClC1CCC1.[C-]#[O+]: 45 ± 2, 342 ± 2
O=C(F)C1=NC1(Cl)CF → N#CC(F)(Cl)CF.[C-]#[O+]: -77 ± 3, 253 ± 3
COC(=O)CC(=O)Cc1ccco1 → COCC(=O)Cc1ccco1.[C-]#[O+]: 122 ± 2, 437 ± 2